Calculated relative energies of isomers, kcal/mol (gas phase, electronic energies; best shapes found; ±0.7 kcal/mol)

isomer,energy
C#C[C@H](C)[C@H](CC)CC#N,0.0
C#C/C(C)=C(/CC)C(=C)N,17.1
C#C[C@H](C)[C@]1(CC)CC1=N,38.3